Calculated reaction path (gas phase, electronic energies; machine-learned potential, ±0.4 kcal/mol)

CCC/C(=C/CO)CC → C=C.C=C(CC)CCO (loss of ethylene)

Start (Å)
C 0.6 -0.6 2.9
C -0.7 -0.1 2.4
C -1.1 -0.6 1.0
C -0.2 -0.1 -0.1
C 0.7 -0.9 -0.7
C 1.7 -0.6 -1.8
O 1.1 -1.0 -3.0
C -0.4 1.3 -0.6
C -1.3 1.4 -1.7
H 0.8 -0.3 3.9
H 0.6 -1.7 2.9
H 1.4 -0.4 2.2
H -0.6 1.0 2.3
H -1.5 -0.3 3.1
H -2.1 -0.3 0.7
H -1.1 -1.7 1.0
H 0.8 -2.0 -0.3
H 1.8 0.5 -1.8
H 2.6 -1.1 -1.6
H 1.7 -0.9 -3.7
H -0.8 1.9 0.3
H 0.6 1.8 -0.8
H -0.9 0.9 -2.6
H -1.5 2.4 -2.0
H -2.3 0.9 -1.5

Saddle point (Å), 59.5 kcal/mol above the start
C 0.8 -0.5 2.5
C -0.6 -0.2 2.5
C -1.5 -0.6 0.7
C -0.5 -0.2 -0.2
C 0.7 -0.9 -0.2
C 1.9 -0.5 -1.1
O 1.5 -0.7 -2.5
C -0.6 1.3 -0.7
C -1.4 1.4 -1.9
H 1.5 0.3 2.5
H 1.1 -1.5 2.9
H 1.0 -0.7 1.0
H -0.9 0.8 2.6
H -1.2 -0.9 3.0
H -2.4 -0.1 0.8
H -1.5 -1.7 0.9
H 0.6 -2.0 -0.2
H 2.1 0.5 -0.9
H 2.7 -1.1 -0.8
H 2.3 -0.5 -3.0
H -1.1 1.9 0.1
H 0.4 1.7 -0.8
H -1.0 0.8 -2.7
H -1.5 2.4 -2.3
H -2.4 1.0 -1.8

Product (Å), 24.3 kcal/mol from the start
C 1.3 0.0 3.5
C 0.1 0.2 3.1
C -1.8 -0.9 0.1
C -0.7 -0.3 -0.2
C 0.6 -1.0 -0.3
C 1.4 -0.8 -1.6
O 0.6 -1.3 -2.7
C -0.7 1.2 -0.4
C -1.0 1.6 -1.8
H 2.0 0.8 3.6
H 1.7 -1.0 3.8
H 1.3 -0.7 0.5
H -0.3 1.2 2.8
H -0.6 -0.6 3.1
H -2.7 -0.4 0.2
H -1.8 -2.0 0.2
H 0.5 -2.1 -0.2
H 1.6 0.2 -1.8
H 2.3 -1.3 -1.6
H 1.1 -1.2 -3.5
H -1.4 1.6 0.3
H 0.3 1.6 -0.2
H -0.4 1.1 -2.6
H -1.0 2.7 -2.0
H -2.1 1.3 -2.1

Bond lengths, start to saddle to product (Å; atoms in order): C1–H12 1.09, 1.50, 3.14; C2–C3 1.53, 2.03, 3.77; C5–H12 3.02, 1.29, 1.09